Calculated reaction energies (gas phase, no zero-point energy; relative to separate molecules; products apart, ions in contact; closed-shell steps only; ±3 kJ/mol)

CC(=O)CC/C(O)=C/[SiH3]
  C[C@]1(O)CCC(=O)[C@H]1[SiH3]   ΔE -43 kJ/mol
  CC(=O)CCC(=O)C[SiH3]   ΔE -39 kJ/mol  ([1,3] hydrogen shift)
  CC1=CCC(O)(C[SiH3])O1   ΔE 3 kJ/mol
  C=C1CC[C@H](O)[C@@H]([SiH3])O1   ΔE 73 kJ/mol
  CCC(C)=O.O=C=C[SiH3]   ΔE 58 kJ/mol

CC(=O)C/C=C(\O)CC(=O)O
  C[C@]1(O)C[C@H]1C(=O)CC(=O)O   ΔE 42 kJ/mol
  CC(=O)CC1C(=O)CC1(O)O   ΔE 62 kJ/mol
  CC(=O)CC=C=CC(=O)O.O   ΔE 128 kJ/mol  (loss of water)
  CC(=O)C/C=C(/C)O.O=C=O   ΔE -32 kJ/mol  (loss of carbon dioxide)

CC1SCSS1.COC(F)(Cl)Cl
  C.CC1=[S+]CSS1.[O-]C(F)(Cl)Cl   ΔE 82 kJ/mol  (loss of methane)

CN/C=C(/C(=N)[SiH3])C(=O)C=N
  C/N=C/C(=C=N)/C(O)=C\N[SiH3]   ΔE 25 kJ/mol
  CNCC1=C(C=N)O[SiH2]C1=N   ΔE -103 kJ/mol

FC1=CCNC1
  Fc1cc[nH]c1.[H][H]   ΔE 38 kJ/mol  (loss of hydrogen)
  FC1C=CCN1   ΔE -41 kJ/mol
  C=NC/C=C/F   ΔE 54 kJ/mol
  C=NCC(=C)F   ΔE 41 kJ/mol

C=C=CN1CN1.OCNF
  C=CC(N(F)CO)N1CN1   ΔE -139 kJ/mol  (addition)